Computed reactions, easiest found (gas phase, no zero-point energy; products apart)

From C=C=C(CC)CC(=C)C

| product | barrier (kJ/mol) | reaction energy (kJ/mol) | kind |
|---|---|---|---|
| C#CC1(CC)CC1(C)C | 206 ± 2 | 27 ± 2 |  |

---

From SC1SC(=[SH+])C23CC[B-]12C3

| product | barrier (kJ/mol) | reaction energy (kJ/mol) | kind |
|---|---|---|---|
| [S-]/C(S)=C1/CCB(C=[SH+])C1 | 148 ± 9 | 87 ± 9 |  |
| S=C1[SH+]C(S)[B-]23CCC12C3 | 148 ± 3 | 118 ± 3 | [1,3] hydrogen shift |
| S=C=C1CCB(C(S)S)C1 | 161 ± 3 | -2 ± 3 |  |
| S=CS/C(S)=C1\CBCC1 | 165 ± 3 | 16 ± 3 |  |
| S=C1S[C@@H](S)B2CC[C@H]1C2 | 171 ± 3 | -62 ± 3 |  |
| SC1=C2CC[B-]3(C2)SC3[SH+]1 | 192 ± 3 | 123 ± 3 |  |
| S=CB1CCC(=C(S)S)C1 | 207 ± 3 | 3 ± 3 |  |

---

From CCC(F)(Cl)[BH2-]/[O+]=C1N=C/1OC

| product | barrier (kJ/mol) | reaction energy (kJ/mol) | kind |
|---|---|---|---|
| CC[C@@](F)(Cl)BOC1=N[C@H]1OC | 203 ± 4 | -91 ± 4 | [1,4] hydrogen shift |

---

From CO/C(=N\[C@@H](C)Cl)[C@@H](O)[SiH3]

| product | barrier (kJ/mol) | reaction energy (kJ/mol) | kind |
|---|---|---|---|
| C/C=N/[C@](Cl)(OC)[C@@H](O)[SiH3] | 117 ± 3 | 8 ± 3 | [1,3] shift of a group |
| CO/C(NC(C)Cl)=C(\O)[SiH3] | 242 ± 3 | 23 ± 3 | [1,3] hydrogen shift |
| CO/C(C[SiH2]O)=N\C(C)Cl | 265 ± 3 | -206 ± 3 |  |
| C.C/C(Cl)=N\C(=O)C(O)[SiH3] | 282 ± 3 | -23 ± 3 | loss of methane |
| COC(=C/O)/N=C(/C)Cl.[SiH4] | 292 ± 3 | 116 ± 3 |  |